Reactions found by calculation (gas phase, no zero-point energy; reactants and products apart; machine-learned potential, ±0.7 kcal/mol)

COC(=O)[CH:2]=[CH2:1].C[N:3]=[N+]=[N-:4]>>COC(=O)[CH:2]1[CH2:1][N:3](C)N=[N:4]1
formed C1-N3, C2-N4
energy change -25 kcal/mol, activation energy 14 kcal/mol

COC(=O)[CH:2]=[CH2:1].C[N:3]=[N+]=[N-:4]>>COC(=O)[CH:2]1[CH2:1][N:4]=N[N:3]1C
formed C1-N4, C2-N3
energy change -25 kcal/mol, activation energy 16 kcal/mol

COC(=O)[CH:2]=[CH2:1].C[N:3]=[N+:4]=[N-]>>COC(=O)[CH:2]1[CH2:1][N:3]1C.N#[N:4]
broken N3-N4; formed C1-N3, C2-N3
energy change -54 kcal/mol, activation energy 31 kcal/mol